Calculated reactions, lowest barriers found (gas phase, electronic energies; relative to separate molecules; from a machine-learned potential)

reaction, barrier, reaction energy (kJ/mol)
C#CC/C=C\C#N.C=CC=C>>C#CC[C@@H]1CC=CC[C@@H]1C#N,83 ± 3,-190 ± 3
C#CC/C=C\C#N.C=CC=C>>N#C/C=C\CC1=CCC=CC1,99 ± 3,-255 ± 3
C#CC/C=C\C#N.C=CC=C>>C#C/C=C/[C@@H](C#N)[C@H](C)C=C,132 ± 3,-96 ± 3
C#CC/C=C\C#N.C=CC=C>>C#CCC=C=C=NCCC=C,236 ± 3,98 ± 3
C=CC=C.CC#C/C=C/C#N>>C=C[C@@H]1C[C@H](C#N)C=C=C1C,125 ± 3,-46 ± 3
C=C/C=C\OC.N#C/C=C\Cl>>CO/C=C\[C@@H]1C[C@H](Cl)[C@@H]1C#N,118 ± 9,-91 ± 3
C=C/C=C\OC.N#C/C=C\Cl>>COC1C=CCC(/C=C\Cl)=N1,120 ± 3,-103 ± 3
C=C/C=C\OC.N#C/C=C\Cl>>CO/C=C\[C@@H]1C[C@@H](Cl)[C@@H]1C#N,122 ± 9,-93 ± 3
C=C/C=C\OC.N#C/C=C\Cl>>CO/C=C\C(C)N=C=C=CCl,201 ± 3,80 ± 3
C=C/C=C\OC.N#C/C=C\Cl>>C=C=CC(/N=C/C=C\Cl)OC,244 ± 3,39 ± 3
C=C/C=C\OC.N#C/C=C\c1ccco1>>CO[C@@H]1C=CC[C@@H](C#N)[C@H]1c1ccco1,101 ± 4,-151 ± 4
C=C/C=C\OC.N#C/C=C\c1ccco1>>COC=C=CCC(=N)/C=C\c1ccco1,204 ± 5,46 ± 4